Computed reactions, easiest found (electronic energies, gas phase; reactants and products apart; closed-shell steps only)

# C#CSC(=C)/C=C/CC

| product | barrier (kcal/mol) | reaction energy (kcal/mol) |
|---|---|---|
| C=C1S[C][C@@H]2[C@@H](CC)[C@H]12 | 28.2 ± 0.6 | 9.2 ± 0.6 |

---

# [NH-]C1=CCCC1=[NH2+]

| product | barrier (kcal/mol) | reaction energy (kcal/mol) |
|---|---|---|
| N=C1CCC=C1N | 2.9 ± 0.5 | -30.8 ± 0.5 |
| C=CC(=N)C(=C)N | 27.0 ± 0.6 | -9.2 ± 0.5 |
| N=C1C=CCC1N | 64.6 ± 2.1 | -22.3 ± 0.5 |

---

# S=C(Cl)SC1CN1

| product | barrier (kcal/mol) | reaction energy (kcal/mol) |
|---|---|---|
| N=CCSC(=S)Cl | 38.0 ± 0.5 | -17.8 ± 0.5 |
| C1=NC1.S=C(S)Cl | 38.7 ± 0.5 | 32.8 ± 0.5 |
| C=CNSC(=S)Cl | 49.3 ± 0.5 | -7.6 ± 0.5 |
| CC(=N)SC(=S)Cl | 66.2 ± 2.1 | -20.8 ± 0.5 |
| C/N=C/SC(=S)Cl | 66.6 ± 0.5 | -9.3 ± 0.5 |
| C1=CN1.S=C(S)Cl | 71.5 ± 0.5 | 66.2 ± 0.5 |

---

# CN/C(S)=C/C(C)(C)F

| product | barrier (kcal/mol) | reaction energy (kcal/mol) |
|---|---|---|
| CNC(=S)C=C(C)C.F | 21.0 ± 0.6 | -3.5 ± 0.6 |
| C[NH2+]/C([S-])=C/C(C)(C)F | 31.9 ± 0.6 | 14.6 ± 0.6 |
| C/N=C(\S)C=C(C)C.F | 42.4 ± 0.7 | 7.7 ± 0.6 |
| CNC(=S)CC(C)(C)F | 45.0 ± 0.6 | -21.9 ± 0.6 |
| C/N=C(\S)CC(C)(C)F | 51.8 ± 0.6 | -9.4 ± 0.6 |
| C.CNC(=S)/C=C(/C)F | 64.1 ± 0.7 | 0.9 ± 0.6 |

---

# C/C(N)=C(\C)P.C=C1NC1(C)C

| product | barrier (kcal/mol) | reaction energy (kcal/mol) |
|---|---|---|
| C=C1N([C@@](C)(P)[C@@H](C)N)C1(C)C | 58.9 ± 0.8 | -9.6 ± 0.8 |

---

# CN[C@@H]1C[C@]1(C)SC

| product | barrier (kcal/mol) | reaction energy (kcal/mol) |
|---|---|---|
| C/N=C/C(C)(C)SC | 58.7 ± 0.6 | -15.8 ± 0.6 |

---

# CC#CN=S.O=C=C[SiH3]

| product | barrier (kcal/mol) | reaction energy (kcal/mol) |
|---|---|---|
| CC1=C=NSC([SiH3])C1=O | 10.4 ± 2.1 | -41.7 ± 2.1 |
| CC#C/N=[SH]/[SiH2]C=C=O | 11.2 ± 2.1 | -14.8 ± 2.1 |
| C/C([C]N=S)=C\[SiH3].[C-]#[O+] | 13.9 ± 2.1 | -48.6 ± 2.1 |
| C[C@@]1(C#[N+][S-])C(=O)[C@@H]1[SiH3] | 14.3 ± 2.1 | -29.1 ± 2.1 |
| CC1=C=NSO/C1=C\[SiH3] | 25.1 ± 2.1 | -13.5 ± 2.1 |

---

# CC[C@@]1(C(C)=N)C[C@H]1C

| product | barrier (kcal/mol) | reaction energy (kcal/mol) |
|---|---|---|
| C/C=C(\C(C)=N)C(C)C | 79.4 ± 2.1 | -6.3 ± 0.6 |
| CCC1(C(C)C)N=C1C | 88.1 ± 2.1 | 12.5 ± 0.6 |